Computed activation energies (gas phase, no zero-point energy; relative to separate molecules)

# C=CC(OC#N)C(=C)C

| product | barrier (kcal/mol) | kind |
|---|---|---|
| C=C(C)/C=C/CN=C=O | 14 ± 1 | [3,3] sigmatropic shift |
| C=C/C=C(/C)CN=C=O | 18 ± 1 | [3,3] sigmatropic shift |
| C=C=CC(=C)C.N=C=O | 38 ± 1 | loss of isocyanic acid |
| C=C1CCCC1OC#N | 69 ± 2 |  |
| C=CC1OC(=N)CC1=C | 78 ± 1 |  |
| C=CC1OC(=N)C=C1C | 83 ± 1 |  |
| CC1=CCCC1OC#N | 105 ± 1 |  |


# CCCSPC.N=C=C=NF

| product | barrier (kcal/mol) | kind |
|---|---|---|
| CCC(SPC)/C([C]N)=N\F | 50 ± 1 | addition |
| CPSCCC(=N)/C(C)=N/F | 81 ± 1 |  |


# C=CC(CCO)OC#N

| product | barrier (kcal/mol) | kind |
|---|---|---|
| O=C=NC/C=C/CCO | 20 ± 1 | [3,3] sigmatropic shift |
| O=C=NC/C=C\CCO | 20 ± 1 | [3,3] sigmatropic shift |
| C=C/C=C\CO.N=C=O | 29 ± 1 | loss of isocyanic acid |
| C=C=CCCO.N=C=O | 45 ± 1 | loss of isocyanic acid |
| C[C@H]1OCC[C@@H]1OC#N | 56 ± 1 |  |
| N#COC1CCOCC1 | 64 ± 1 |  |